Easiest reactions found, calculated (gas phase, no zero-point energy; closed-shell steps only)

Start: N[C@@H]1[C@H]2CCC[C@@H]12

| product | barrier (kcal/mol) | reaction energy (kcal/mol) | kind |
|---|---|---|---|
| N=CC1CCCC1 | 60 ± 1 | -14 ± 1 |  |

Start: CC(=O)[C@H]1[C@@H]2CCC[C@@H]21

| product | barrier (kcal/mol) | reaction energy (kcal/mol) | kind |
|---|---|---|---|
| CC1=C[C@@H]2CCC[C@@H]2O1 | 54 ± 1 | -5 ± 1 | [1,3] shift of a group |
| C/C(O)=C/C1=CCCC1 | 66 ± 1 | +2 ± 1 |  |
| C=C(O)[C@H]1[C@@H]2CCC[C@@H]21 | 71 ± 1 | +16 ± 1 | [1,3] hydrogen shift |
| C/C(O)=C\C1C=CCC1 | 78 ± 1 | +9 ± 1 |  |

Start: [SiH3][C@H]1[C@H]2CCC[C@@H]12

| product | barrier (kcal/mol) | reaction energy (kcal/mol) | kind |
|---|---|---|---|
| [SiH3]CC1=CCCC1 | 65 ± 2 | -9 ± 1 |  |